Calculated start, saddle point and product (gas phase, no zero-point energy; from a machine-learned potential, ±0.7 kcal/mol)

CC1=CCC(O)(Br)CN1 → Br.CC1=CCC(=O)CN1 (loss of hydrogen bromide)

Reactant (Å):
C 2.576 -0.464 0.164
C 1.123 -0.145 0.020
C 0.495 -0.090 -1.166
C -0.976 0.201 -1.297
C -1.659 0.030 0.051
O -1.872 -1.288 0.396
Br -3.409 0.990 -0.014
C -0.850 0.679 1.160
N 0.440 0.023 1.218
H 3.107 0.356 0.650
H 3.028 -0.636 -0.809
H 2.709 -1.357 0.774
H 1.065 -0.271 -2.065
H -1.151 1.212 -1.667
H -1.451 -0.475 -2.013
H -2.258 -1.743 -0.356
H -0.771 1.747 0.934
H -1.370 0.550 2.105
H 1.014 0.291 1.999

Transition state (Å), 32.2 kcal/mol above it:
C 2.721 -0.388 0.114
C 1.250 -0.140 0.037
C 0.562 -0.141 -1.115
C -0.927 0.150 -1.212
C -1.464 -0.149 0.137
O -2.255 -1.105 0.413
Br -3.966 0.801 -0.854
C -0.752 0.474 1.292
N 0.630 0.014 1.277
H 3.228 0.456 0.586
H 3.140 -0.525 -0.878
H 2.927 -1.277 0.710
H 1.076 -0.374 -2.035
H -1.123 1.190 -1.467
H -1.422 -0.468 -1.956
H -2.955 -1.104 -0.312
H -0.845 1.556 1.148
H -1.239 0.188 2.219
H 1.206 0.449 1.980

Product (Å), at 4.8 kcal/mol:
C 2.837 -0.291 -0.010
C 1.347 -0.201 0.031
C 0.580 -0.001 -1.049
C -0.916 -0.050 -0.987
C -1.468 0.034 0.415
O -2.656 -0.047 0.653
Br -4.586 0.171 -2.002
C -0.481 0.303 1.525
N 0.771 -0.395 1.292
H 3.294 0.492 0.597
H 3.200 -0.194 -1.029
H 3.169 -1.252 0.385
H 1.050 0.117 -2.013
H -1.378 0.759 -1.560
H -1.307 -0.973 -1.426
H -3.823 0.014 -0.792
H -0.346 1.396 1.535
H -0.923 -0.001 2.469
H 1.427 -0.270 2.047

Changing bonds at start, saddle and product (Å; atoms numbered as listed): C5-Br7 2.00, 2.85, 3.95; O6-H16 0.96, 1.01, 1.86; Br7-H16 2.98, 2.22, 1.44


C=CN(O)COCC(C)OC → C=C=NCOCC(C)OC.O (loss of water)

Reactant (Å):
C -1.618 -3.011 -2.433
C -0.677 -2.643 -1.569
N 0.348 -1.725 -1.952
O 1.531 -2.063 -1.210
C 0.034 -0.361 -1.638
O -0.270 -0.211 -0.271
C -0.298 1.141 0.115
C -0.549 1.237 1.608
C -0.563 2.694 2.046
O 0.354 0.466 2.380
C 1.716 0.586 2.026
H -2.420 -3.663 -2.123
H -1.606 -2.652 -3.452
H -0.639 -2.993 -0.545
H 2.085 -2.464 -1.884
H 0.900 0.251 -1.904
H -0.825 -0.080 -2.256
H 0.650 1.628 -0.148
H -1.099 1.681 -0.407
H -1.522 0.788 1.813
H 0.384 3.186 1.825
H -1.355 3.243 1.536
H -0.738 2.749 3.118
H 2.279 0.083 2.807
H 1.922 0.099 1.071
H 2.042 1.630 1.983

Transition state (Å), 71.5 kcal/mol above it:
C -1.832 -2.933 -1.761
C -0.565 -2.555 -1.637
N 0.274 -1.701 -2.228
O 1.691 -2.447 -0.897
C 0.277 -0.334 -1.791
O -0.206 -0.179 -0.495
C -0.203 1.174 -0.098
C -0.662 1.270 1.345
C -0.735 2.728 1.777
O 0.116 0.494 2.236
C 1.515 0.625 2.101
H -2.219 -3.727 -1.145
H -2.497 -2.453 -2.467
H 0.389 -2.955 -0.899
H 2.186 -3.044 -1.477
H 1.283 0.074 -1.901
H -0.390 0.161 -2.521
H 0.799 1.605 -0.214
H -0.890 1.758 -0.722
H -1.656 0.825 1.406
H 0.232 3.221 1.689
H -1.450 3.275 1.162
H -1.058 2.783 2.813
H 1.953 0.126 2.960
H 1.876 0.138 1.192
H 1.837 1.671 2.108

Product (Å), at -26.8 kcal/mol:
C -1.886 -3.303 -1.475
C -1.111 -2.434 -2.077
N -0.375 -1.702 -2.721
O 1.559 -1.884 0.334
C 0.055 -0.413 -2.245
O -0.528 -0.106 -1.008
C -0.076 1.131 -0.496
C -0.518 1.213 0.952
C -0.412 2.626 1.497
O 0.166 0.242 1.739
C 1.474 0.598 2.152
H -1.460 -4.045 -0.821
H -2.954 -3.259 -1.615
H 0.799 -1.358 0.619
H 1.178 -2.590 -0.189
H 1.144 -0.441 -2.156
H -0.224 0.326 -3.001
H 1.016 1.194 -0.564
H -0.504 1.961 -1.069
H -1.559 0.891 0.988
H 0.590 3.038 1.374
H -1.108 3.274 0.968
H -0.667 2.641 2.555
H 1.901 -0.292 2.605
H 2.108 0.886 1.311
H 1.456 1.405 2.884

Bond lengths, start to saddle to product (Å; atoms in order): C2-H14 1.08, 1.27, 3.47; N3-O4 1.44, 2.08, 3.62; O4-H14 2.45, 1.40, 0.97